Calculated reaction path (electronic energies, gas phase; ±0.7 kcal/mol)

C=C(OC(Br)C(=C)N)C(=O)O → N/C(=C\Br)CCC(=O)C(=O)O ([3,3] sigmatropic shift)

19
reactant, positions in Å
C -1.23 -0.82 1.65
C -0.21 0.00 1.43
O -0.35 1.12 0.63
C 0.32 1.02 -0.61
Br 0.17 2.79 -1.40
C -0.29 -0.01 -1.51
C 0.49 -0.96 -2.05
N -1.67 0.07 -1.65
C 1.09 -0.20 2.13
O 1.33 -1.12 2.87
O 1.99 0.77 1.85
H -2.16 -0.67 1.13
H -1.11 -1.64 2.34
H 1.38 0.84 -0.48
H 0.09 -1.72 -2.70
H 1.55 -0.98 -1.83
H -2.03 -0.41 -2.46
H -2.02 1.02 -1.59
H 2.77 0.55 2.37

19
transition state, 27.5 kcal/mol above the reactant
C -0.78 -1.05 0.95
C -0.01 0.02 1.37
O -0.22 1.20 0.87
C 0.28 1.25 -0.85
Br -0.16 3.02 -1.33
C -0.46 0.18 -1.42
C -0.04 -1.09 -1.04
N -1.76 0.39 -1.86
C 1.28 -0.26 2.05
O 1.55 -1.30 2.61
O 2.14 0.77 1.97
H -1.78 -0.86 0.60
H -0.55 -2.03 1.35
H 1.34 1.13 -0.71
H -0.59 -1.96 -1.37
H 1.01 -1.25 -0.83
H -2.10 -0.32 -2.50
H -1.94 1.32 -2.19
H 2.93 0.49 2.45

19
product, -19.5 kcal/mol relative to the reactant
C -0.80 -1.18 0.77
C -0.32 -0.02 1.60
O -1.05 0.77 2.16
C 0.80 0.88 -1.52
Br 0.71 2.59 -2.30
C -0.30 0.15 -1.31
C -0.19 -1.19 -0.64
N -1.59 0.59 -1.55
C 1.20 0.10 1.78
O 1.95 -0.81 1.56
O 1.57 1.30 2.23
H -1.89 -1.09 0.73
H -0.54 -2.10 1.28
H 1.79 0.55 -1.27
H -0.71 -1.95 -1.24
H 0.86 -1.48 -0.58
H -2.26 -0.13 -1.78
H -1.67 1.41 -2.13
H 2.53 1.27 2.33

Bond lengths, start to saddle to product (Å; atoms in order): O3–C4 1.41, 1.79, 4.12; C1–C7 4.08, 2.12, 1.54


C=C=C/C=C/C1=COC1S → C=C1C=C[C@H]1C1=CO[C@@H]1S (ring closure (ring of 4))

18
reactant, positions in Å
C 1.28 3.53 -0.61
C 0.33 2.98 0.09
C -0.63 2.41 0.79
C -0.94 0.98 0.78
C -0.23 0.05 0.11
C -0.52 -1.35 0.09
C -1.42 -2.24 0.56
O -0.88 -3.40 0.01
C 0.15 -2.52 -0.59
S 1.81 -2.85 -0.04
H 2.28 3.63 -0.21
H 1.10 3.90 -1.61
H -1.25 3.05 1.42
H -1.80 0.68 1.36
H 0.64 0.37 -0.46
H -2.32 -2.28 1.15
H 0.06 -2.58 -1.67
H 2.08 -3.81 -0.93

18
transition state, 31.9 kcal/mol above the reactant
C -0.01 2.69 -1.34
C 0.02 2.28 -0.08
C -0.45 2.33 1.23
C -0.55 1.00 1.57
C 0.25 0.28 0.63
C -0.14 -0.98 0.08
C -1.28 -1.68 -0.12
O -0.74 -2.82 -0.68
C 0.58 -2.15 -0.57
S 1.74 -2.97 0.50
H 0.68 2.29 -2.07
H -0.73 3.42 -1.67
H -0.62 3.21 1.83
H -1.20 0.54 2.30
H 1.30 0.52 0.59
H -2.34 -1.58 0.02
H 0.98 -2.00 -1.56
H 2.22 -3.82 -0.42

18
product, -0.4 kcal/mol relative to the reactant
C 0.70 2.10 -1.12
C 0.12 1.70 0.01
C -0.84 2.22 0.97
C -0.78 1.12 1.75
C 0.23 0.41 0.85
C -0.23 -0.84 0.21
C -1.34 -1.60 0.17
O -0.91 -2.56 -0.74
C 0.35 -1.79 -0.81
S 1.79 -2.68 -0.25
H 1.42 1.47 -1.64
H 0.47 3.06 -1.56
H -1.39 3.15 1.04
H -1.27 0.82 2.67
H 1.22 0.28 1.30
H -2.33 -1.63 0.60
H 0.47 -1.41 -1.82
H 2.05 -3.29 -1.41

Changing bonds at start, saddle and product (Å; atoms numbered as listed): C2–C5 2.98, 2.14, 1.55


C=C(Br)/C(=C/C=N)NN → C=C(Br)C(/C=C\N)=N\N ([1,5] hydrogen shift)

17
reactant, positions in Å
C 1.38 -1.93 1.19
C 0.41 -1.02 1.33
Br -0.57 -0.94 2.95
C 0.08 0.01 0.33
C 1.05 0.88 -0.08
C 0.84 1.89 -1.09
N -0.31 2.11 -1.64
N -1.20 0.09 -0.10
N -2.03 -1.04 0.02
H 1.93 -1.96 0.26
H 1.61 -2.63 1.97
H 2.02 0.81 0.38
H 1.72 2.46 -1.37
H -0.22 2.85 -2.34
H -1.37 0.80 -0.81
H -2.20 -1.42 -0.90
H -2.91 -0.75 0.41

17
transition state, 7.2 kcal/mol above the reactant
C 1.35 -2.01 1.21
C 0.41 -1.07 1.29
Br -0.62 -0.88 2.88
C 0.13 -0.07 0.24
C 1.10 0.91 -0.06
C 0.81 1.90 -1.00
N -0.34 1.91 -1.65
N -1.02 -0.05 -0.40
N -1.98 -1.05 -0.10
H 1.93 -2.09 0.30
H 1.53 -2.71 2.01
H 2.02 0.92 0.49
H 1.54 2.68 -1.18
H -0.48 2.69 -2.27
H -1.03 0.91 -1.17
H -2.67 -0.99 -0.84
H -2.45 -0.81 0.77

17
product, -7.0 kcal/mol relative to the reactant
C 1.29 -1.95 1.31
C 0.36 -1.01 1.35
Br -0.64 -0.74 2.96
C 0.01 -0.09 0.24
C 0.96 0.97 -0.04
C 0.82 1.91 -1.01
N -0.21 1.98 -1.89
N -1.09 -0.21 -0.44
N -1.92 -1.27 -0.15
H 1.85 -2.09 0.39
H 1.51 -2.58 2.16
H 1.84 1.01 0.58
H 1.58 2.67 -1.12
H -0.34 2.81 -2.43
H -0.98 1.35 -1.74
H -2.84 -1.05 -0.48
H -1.95 -1.51 0.83

Changing bonds at start, saddle and product (Å; atoms numbered as listed): N8–H15 1.02, 1.23, 2.03; N7–H15 1.89, 1.31, 1.01